Computed reactant, transition state and product (electronic energies, gas phase; from a machine-learned potential, ±3 kJ/mol)

CC(=O)NCO[N+](=O)[O-] → C=NC(C)=O.O=[N+]([O-])O

Start (Å)
C -1.14 -0.25 -0.87
O -1.45 -1.52 -0.24
N -0.58 -2.54 -0.63
O -0.82 -3.59 -0.11
O 0.29 -2.26 -1.43
N 0.05 0.35 -0.37
C 0.03 1.17 0.74
C 1.38 1.61 1.21
O -1.01 1.48 1.27
H -1.08 -0.39 -1.94
H -1.99 0.36 -0.57
H 0.93 0.04 -0.75
H 1.89 0.78 1.70
H 2.00 1.94 0.38
H 1.26 2.42 1.92

Saddle point (Å), 133 kJ/mol above the start
C -1.43 0.16 -1.01
O -1.22 -1.98 -0.11
N -0.05 -2.44 -0.22
O 0.24 -3.54 0.21
O 0.84 -1.73 -0.82
N -0.25 0.53 -0.64
C -0.09 1.42 0.49
C 1.27 1.33 1.10
O -1.00 2.12 0.83
H -1.52 -0.52 -1.84
H -2.30 0.62 -0.55
H 0.46 -0.25 -0.84
H 1.48 0.30 1.37
H 2.01 1.64 0.36
H 1.32 1.98 1.97

Product (Å), +69 kJ/mol from the start
C -1.72 0.40 -0.66
O -0.74 -2.58 -1.21
N 0.31 -2.88 -0.68
O 0.90 -3.92 -0.73
O 0.91 -1.90 0.07
N -0.64 0.33 0.01
C -0.24 1.54 0.69
C 1.24 1.64 0.87
O -1.04 2.34 1.09
H -2.06 -0.49 -1.18
H -2.28 1.33 -0.72
H 0.29 -1.11 0.02
H 1.58 0.81 1.50
H 1.74 1.52 -0.10
H 1.51 2.59 1.32

Bond lengths, start to saddle to product (Å; atoms in order): C1–O2 1.45, 2.33, 3.18; N6–H12 1.00, 1.08, 1.72; O5–H12 2.48, 1.53, 1.00


C=C/C(F)=C(/C)SC → C=[S+][C-](C)/C(F)=C\C ([1,6] hydrogen shift)

Start (Å)
C 1.42 -1.99 -0.13
C 1.66 -0.83 0.50
C 1.05 0.48 0.29
F 1.78 1.42 0.95
C -0.03 0.91 -0.38
C -0.39 2.36 -0.45
S -1.12 -0.19 -1.23
C -1.87 -1.07 0.16
H 1.98 -2.86 0.14
H 0.69 -2.07 -0.93
H 2.41 -0.81 1.28
H -1.33 2.54 0.06
H 0.38 2.99 -0.01
H -0.54 2.65 -1.49
H -2.36 -0.37 0.83
H -1.13 -1.65 0.70
H -2.61 -1.74 -0.27

Saddle point (Å), 152 kJ/mol above the start
C 0.96 -1.81 0.16
C 1.23 -0.64 0.93
C 0.74 0.60 0.59
F 1.28 1.65 1.26
C -0.18 0.96 -0.39
C -0.24 2.37 -0.90
S -1.41 -0.04 -1.01
C -1.64 -1.33 0.05
H 1.46 -2.71 0.49
H 1.02 -1.66 -0.92
H 1.80 -0.71 1.85
H -0.76 3.03 -0.19
H 0.77 2.77 -1.04
H -0.77 2.41 -1.84
H -1.62 -1.11 1.11
H -0.27 -1.99 0.18
H -2.40 -2.02 -0.30

Product (Å), +117 kJ/mol from the start
C 1.05 -1.78 0.32
C 1.00 -0.55 1.17
C 0.46 0.61 0.78
F 0.63 1.69 1.60
C -0.25 0.95 -0.43
C 0.06 2.23 -1.15
S -1.57 0.11 -0.99
C -2.03 -1.16 -0.08
H 2.06 -2.19 0.32
H 0.78 -1.56 -0.71
H 1.46 -0.57 2.14
H -0.10 3.09 -0.50
H 1.09 2.24 -1.48
H -0.58 2.35 -2.02
H -1.56 -1.43 0.85
H 0.38 -2.56 0.68
H -2.88 -1.69 -0.47

Bond lengths, start to saddle to product (Å; atoms in order): C8–H16 1.09, 1.53, 2.89; C1–H16 2.70, 1.24, 1.09